Retro-[4+2] cycloaddition: 10 computed examples (electronic energies, gas phase; products apart; closed-shell steps only; from a machine-learned potential)

(barrier, reaction energy; kcal/mol)
- CC#CC1=NSC=C=N1 → CC#CC#N.N#CC=S: 12.6 ± 0.6, -21.1 ± 0.6
- C[C@@H](F)C1=C=N[C@@H](O)CC1 → C=C(C#N)C(C)F.C=CO: 15.8 ± 0.7, -13.3 ± 0.7
- CC(C)C1=NCN=NC1(C)F → C=N/C(=C(\C)F)C(C)C.N#N: 17.4 ± 0.8, -28.6 ± 0.8
- C[C@@H](F)C1=C=N[C@@H](O)CC1 → C=C.CC(F)C#C/N=C/O: 43.9 ± 0.8, 18.1 ± 0.7
- C=NC1=C(Br)CSCP1C → C=N/C(=P\C)C(=C)Br.C=S: 49.3 ± 0.7, 48.9 ± 0.7
- CC(C)C1=NCN=NC1(C)F → C=N/N=C(/C)F.CC(C)C#N: 53.7 ± 0.8, 12.4 ± 0.8
- COC1=C=CCCC1C → C=CC.C=CC#COC: 59.9 ± 0.4, 31.8 ± 0.4
- NN1C=CCCC1Cl → C=C/C=N/N.C=CCl: 61.8 ± 0.6, 38.1 ± 0.6
- C=C1C(Cl)ON=C(C)P1Br → C/C(N=O)=P\Br.C=C=CCl: 63.1 ± 0.7, 59.8 ± 0.7
- CCC1CC=NOC1 → C=CCC.C=CN=O: 64.7 ± 0.6, 47.9 ± 0.6